[1,4] hydrogen shift: 12 computed examples (gas phase, electronic energies; closed-shell steps only)

(barrier, reaction energy; kcal/mol)
C=CC=C=C(C)N(P)CO → C=C/C=C\[C-](C)[N+](=P)CO: 22.6 ± 0.7, -1.6 ± 0.7
CNC(=C=O)C=N → C[N-]C(=C=O)C=[NH2+]: 33.9 ± 0.6, 26.4 ± 2.1
CSSC(CC=O)N=S → CSSC(CC#[O+])N[S-]: 40.3 ± 2.2, 19.1 ± 2.1
COC(=O)CN[N+](=O)[O-] → COC(=O)/C=[NH+]/N([O-])O: 46.7 ± 0.6, 38.7 ± 0.7
C=C(N)C(O)N=O → C=C([NH-])C(O)[NH+]=O: 47.3 ± 2.1, 28.9 ± 2.1
CCC(C)(C)C(=S)N(C)C → [CH2-]/[N+](C)=C(\S)C(C)(C)CC: 49.1 ± 0.7, 46.2 ± 0.7
[N-]=[N+]=CCC(=O)OCBr → N=N/C=C/C(=O)OCBr: 53.8 ± 0.6, 2.7 ± 0.6
COP(=O)(OC)c1ccc([N+](=O)[O-])o1 → COP([O-])(OC)=C1C=C=C([N+](=O)O)O1: 59.8 ± 1.0, 59.2 ± 1.0
C/N=C(/C=O)C[SiH3] → C/[NH+]=C(/C=O)C[SiH2-]: 63.0 ± 0.6, 23.5 ± 0.5
CCCOC(=O)CN=[N+]=[N-] → CCCOC(=O)/C=N/N=N: 63.1 ± 0.8, 14.9 ± 0.7
CSCOC(=O)CN=[N+]=[N-] → CSCOC(=O)/C=N\N=N: 64.4 ± 0.7, 17.4 ± 0.7
CC(=O)N1CC(F)C=N1 → C=C([O-])N1CC(F)C=[NH+]1: 64.4 ± 0.6, 61.5 ± 0.6